[1,4] hydrogen shift, calculated barrier and reaction energy (gas phase, no zero-point energy; closed-shell steps only)

barrier, reaction energy in kJ/mol
C[C+](CO)c1ccc(F)cc1 | C=C(C[OH2+])c1ccc(F)cc1 | 133 ± 3 | 58 ± 3
COC#C/N=C\O | C=[O+]/[C-]=C/N=C\O | 237 ± 2 | 157 ± 2
OCS/C=C/SS | OCSCC=S=S | 241 ± 2 | 28 ± 2
C[C@@H]1/C(=C\N=O)C[C@H]1Cl | CC1=C(/C=[NH+]/[O-])CC1Cl | 185 ± 3 | -21 ± 3
C/C(O)=C1/NO1 | C/C([O-])=C1/[NH2+]O1 | 167 ± 2 | 109 ± 2
CCC1C=NCNC1=S | CCC1C=N[CH-][NH+]=C1S | 299 ± 3 | 121 ± 3
C/C(O)=C(\C)CN=S | C=C(CN[S-])C(C)=[OH+] | 181 ± 9 | 51 ± 9
C[C+](CO)c1ccc(F)cc1 | C/C(C=[OH+])=C1\C=CC(F)=CC1 | 172 ± 4 | 27 ± 3
N/C(C=O)=C1\CCO1 | [NH3+]/C(=C\[O-])C1=CCO1 | 221 ± 2 | 130 ± 2
NN([SiH3])C#CCS | N=[N+]([SiH3])/[C-]=C/CS | 260 ± 2 | 75 ± 2
NN1CCOC=C1O | [NH-][N+]1=C(O)COCC1 | 309 ± 2 | 30 ± 2
C=C(OC)C(=N)C(C)=O | C=C([O-])C(=[NH2+])C(=C)OC | 186 ± 3 | 102 ± 3